Computed barriers and reaction energies (gas phase, no zero-point energy; reactants and products apart; closed-shell steps only; from a machine-learned potential, ±0.6 kcal/mol)

reactant: COC(C)[CH:1]=[O:2].S[C@H]1[C@H]2C(=[O:3])[C@@H:4]12
product: CO[C@@H](C)[C@H:1]([OH:2])[O:3]C1=[C:4]2[C@@H](S)[C@@H]12
bonds: broken C4-H5; formed C1-O3, O2-H5
barrier: 37 kcal/mol
reaction energy: 22 kcal/mol

reactant: C/[CH:1]=N/C(F)=[CH:2]\C
product: C[C@@H:1]1N=C(F)[C@@H:2]1C
bonds: formed C1-C2
barrier: 42 kcal/mol
reaction energy: 3 kcal/mol

reactant: C/C=N/[C:1]([F:2])=[CH:3]\C
product: C/C=N/[C:1]#[C:3]C.[FH:2]
bonds: broken C1-F2, C3-H4; formed F2-H4
barrier: 64 kcal/mol
reaction energy: 32 kcal/mol

reactant: CCC(=[CH2:1])[C:2](F)(Cl)[O:3][CH3:4]
product: CC/C([CH3:1])=[C:2](\F)Cl.[O:3]=[CH2:4]
bonds: broken C2-O3, C4-H5; formed C1-H5
barrier: 59 kcal/mol
reaction energy: 20 kcal/mol

reactant: C=C(CC)[C:1](F)([Cl:2])[O:3][CH3:4]
product: C=C(CC)[C:1](F)=[O:3].[Cl:2][CH3:4]
bonds: broken C1-Cl2, O3-C4; formed Cl2-C4
barrier: 66 kcal/mol
reaction energy: -7 kcal/mol

reactant: C=C(CC)[C:1](Cl)([F:2])[O:3][CH3:4]
product: C=C(CC)[C:1](Cl)=[O:3].[F:2][CH3:4]
bonds: broken C1-F2, O3-C4; formed F2-C4
barrier: 76 kcal/mol
reaction energy: 3 kcal/mol

reactant: CC[C:2](=[CH2:1])[C:3](F)([Cl:4])[O:5][CH3:6]
product: CC[C:2]([CH2:1][CH3:6])([C:3](F)=[O:5])[Cl:4]
bonds: broken C3-Cl4, O5-C6; formed C1-C6, C2-Cl4
barrier: 82 kcal/mol
reaction energy: -28 kcal/mol

reactant: CC[C:2](C(F)(Cl)O[CH3:3])=[CH2:1]
product: CC[C@H:2]1[C@@](F)(Cl)O[CH2:3][CH2:1]1
bonds: broken C3-H4; formed C1-C3, C2-H4
barrier: 102 kcal/mol
reaction energy: -19 kcal/mol